Isomers, calculated energies in kcal/mol (electronic energies, gas phase; best shapes found; ±0.6 kcal/mol)

| isomer | energy |
|---|---|
| CC1(Cl)CCSCO1 | 0 |
| C/C(Cl)=C/CSCO | 16 |
| C=C(Cl)CCSCO | 19 |
| C=CC(C)(Cl)OCS | 24 |

| isomer | energy |
|---|---|
| CS[C@@H]1OC[C@H](C)O1 | 0 |
| CSC1OCCCO1 | 2 |
| C=CCOC(O)SC | 13 |

| isomer | energy |
|---|---|
| O=C(Cl)C1CC1 | 0 |
| O=C1CC(Cl)C1 | 5 |
| O=C1CCC1Cl | 7 |
| O=CC/C=C/Cl | 9 |
| O=CC1(Cl)CC1 | 13 |
| OC1=CCC1Cl | 19 |
| O=C1CC1CCl | 27 |

| isomer | energy |
|---|---|
| C/C=C/C(C)=C\C=N\N | 0 |
| CC/C=C(C)/C=C\N=N | 9 |
| CCC1C(C)=C/C1=N\N | 10 |
| CC/C=C(\C)C=C=NN | 17 |
| CCC/C(C)=C\[C]N=N | 24 |
| C/C=C/C(C)=C\[C]NN | 40 |

| isomer | energy |
|---|---|
| CC1=C(P)CNC1 | 0 |
| C=C1NCC1(C)P | 18 |
| C#CC(C)(P)CN | 27 |

| isomer | energy |
|---|---|
| CCN1CCC(C)(O)C1 | 0 |
| CCN(C)CCC(C)=O | 4 |
| C=C(O)CCN(C)CC | 12 |
| CCN(C)C[C@@H]1C[C@@H]1O | 30 |

| isomer | energy |
|---|---|
| CSC(=O)C(O)S | 0 |
| CSC(O)(S)C=O | 10 |
| CSC(O)(O)C=S | 12 |
| CS[C@@]1(O)O[C@@H]1S | 28 |

| isomer | energy |
|---|---|
| C/N=C1\COCC1(Cl)C=N | 0 |
| C=NC(=C)C(Cl)(C=N)CO | 7 |
| C=N[C@@]12COC[C@]1(Cl)[C@H]2N | 14 |

| isomer | energy |
|---|---|
| CC/C(N)=C(/P)N=N | 0 |
| CCC(N)C(P)=[N+]=[N-] | 5 |
| C/C=C([NH3+])/C(P)=N/[NH-] | 55 |

| isomer | energy |
|---|---|
| C/C=C/C(=C=O)CNC | 0 |
| CNCC1=CC(C)C1=O | 1 |
| C/C=C\C(=C=O)CNC | 1 |
| CNCC1=CC(C)=C1O | 48 |